Calculated relative energies of isomers, kcal/mol (gas phase, no zero-point energy; best shapes found; ±0.4 kcal/mol)

| isomer | energy |
|---|---|
| C#CC(F)Cl | 0.0 |
| FC=C=CCl | 0.7 |
| FC1C=C1Cl | 10.2 |
| FC1=CC1Cl | 16.4 |